[R]C=CCCl with hydrogen fluoride (addition): computed barriers against R (electronic energies, gas phase; relative to separate molecules; lowest routes found; machine-learned potential, ±0.6 kcal/mol)

R = methylsulfinyl: CS(=O)/C=C/CCl.F → CS(=O)C(F)CCCl

| R | barrier (kcal/mol) | reaction energy (kcal/mol) |
|---|---|---|
| ethyl | 44 | -16 |
| cyclopropyl | 44 | -13 |
| trifluoromethoxy | 45 | -21 |
| mercapto | 45 | -14 |
| dimethylphosphino | 47 | -13 |
| 4-chlorophenyl | 47 | -12 |
| isopropenyl | 47 | -11 |
| H | 49 | -14 |
| oxiranyl | 50 | -13 |
| methylsulfinyl | 51 | -12 |
| bromo | 51 | -16 |
| difluoromethyl | 53 | -15 |
| methylsulfonyl | 54 | -11 |